Calculated relative energies of isomers, kcal/mol (electronic energies, gas phase; best shapes found; machine-learned potential)

CC(=O)CC=C=C=CO < O=C1CC(C#CCO)C1 < C=C1CC=C=C(CO)O1 < C=C1OC(CO)=C2CC12 < CC12CC=C=C(CO1)O2
0.0, 1.0 ± 0.4, 21.3 ± 0.4, 26.4 ± 0.4, 27.9 ± 0.4

[SiH3]C(=C/CCl)/N=C\Br < [SiH3]C(/C=C/Cl)=N/CBr < C=N/C([SiH3])=C\C(Cl)Br
0.0, 7.4 ± 0.6, 7.6 ± 0.6

O=NN[C@@H]1CCC[C@@H]1O < N[C@@H]1CCC[C@@H]1ON=O < CCCC(C=N)ON=O < N=CCCCCON=O
0.0, 12.4 ± 0.6, 24.9 ± 0.6, 26.1 ± 0.6

CC(C)=C(C)/C=C/N < CC(C)=C(C)CC=N < C=C(C)C(C)(C)C=N < C=C/C(C)=C(/C)CN < C=C(C)[C@@]1(C)C[C@H]1N
0.0, 1.2 ± 0.6, 1.6 ± 0.6, 6.6 ± 0.6, 13.1 ± 0.6

NC(=O)[C@@H]1CCC[C@@H]1P(=O)(O)O < NC1(O)OP(=O)(O)C2CCCC21 < NC(=O)C1C2CCC1P2(O)(O)O
0.0, 13.6 ± 0.8, 52.7 ± 0.8

CCN[SiH2]/C(N)=N/OCC=O < CCN[SiH2]C1(N)NOCC1=O < CCN[SiH2]C(=N)NOCC=O < C=C([O-])C(N)([NH+]=O)[SiH2]NCC < CCN[SiH2]C1([NH3+])[N-]OCC1=O
0.0, 1.0 ± 0.8, 16.4 ± 0.8, 40.8 ± 2.1, 46.9 ± 0.8

CCC1CCC(=O)NC1=O < CCC(CCC#N)C(=O)O < CCC1CCC(=N)OC1=O < CCC1CC=C(N)OC1=O < CCC(=C=O)CCC(N)=O < CCC1=C(O)OC(=N)CC1 < CCC(CC=C=N)C(=O)O < CCC(=C=O)CCC(=N)O
0.0, 15.8 ± 0.7, 21.4 ± 0.7, 27.3 ± 0.7, 34.5 ± 0.7, 38.9 ± 0.7, 43.3 ± 0.7, 46.5 ± 0.7

CCB(C#N)NC < CCB1NCC1=N < CC/[B-](C#[NH+])=N\C
0.0, 36.4 ± 0.5, 66.2 ± 0.5

N[C@@H]1CCC[C@@H]1OS(=O)(=O)O < O=S(=O)(O)N[C@@H]1CCC[C@@H]1O < N[C@@H]1CCC[C@@H]1[OH+]S(=O)(=O)[O-]
0.0, 7.3 ± 0.8, 24.7 ± 0.8

CC(=O)C(O)CO < CC(O)OCC=O < C[C@@]1(O)OC[C@H]1O
0.0, 11.0 ± 0.3, 16.9 ± 0.3